Addition, calculated barrier (gas phase, electronic energies; relative to separate molecules; closed-shell steps only; from a machine-learned potential, ±0.04 eV)

(barrier; eV)
C#CC1(C)CN1.CN(N)C(O)=S → CN(N)C(=O)S/C=C/C1(C)CN1: 1.38
C1=NSCCN1.ClC(Cl)=C1CS1 → ClC(Cl)C1(N2C=NSCC2)CS1: 2.40
CS/C=C/CO.OCC(F)(Cl)Cl → CSC(CCO)OCC(F)(Cl)Cl: 1.96
C=C(F)CCF.N[C@@H]1[C@H](O)[C@H]1Cl → N[C@H]1[C@H](Cl)[C@H]1OC[C@H](F)CCF: 2.77
CC(=N)C1CS1.COC/C=C\N → COC[C@@H](C=N)[C@@](C)(N)[C@@H]1CS1: 1.34
CC(C)N=C=N.FCC#CBr → CC(C)N(C=N)C(Br)=C=CF: 1.89